Easiest reactions found, calculated (gas phase, no zero-point energy; products apart; from a machine-learned potential, ±0.5 kcal/mol)

reactant: C=C(F)C1=C(C)C1
product: C=C1C/C1=C(/C)F
barrier: 46.0 kcal/mol
reaction energy: -1.4 kcal/mol

reactant: C=C(F)C1=C(C)C1
product: C=C1C/C1=C(\C)F
barrier: 62.0 kcal/mol
reaction energy: -1.2 kcal/mol

reactant: C=C(F)C1=C(C)C1
product: CC1=CC/1=C(\C)F
barrier: 66.0 kcal/mol
reaction energy: 8.1 kcal/mol

reactant: C=C(F)C1=C(C)C1
product: C=CC(=C)C(=C)F
barrier: 67.9 kcal/mol
reaction energy: -25.9 kcal/mol

reactant: C=C(F)C1=C(C)C1
product: CC12CC(F)=C1C2
barrier: 68.5 kcal/mol
reaction energy: 26.9 kcal/mol

reactant: C=C(F)C1=C(C)C1
product: C#CC1=C(C)C1.F
barrier: 76.0 kcal/mol
reaction energy: 27.6 kcal/mol